Easiest reactions found, calculated (gas phase, no zero-point energy; products apart; closed-shell steps only; machine-learned potential)

CCC1(N)CCOCC1

| product | barrier (kJ/mol) | reaction energy (kJ/mol) |
|---|---|---|
| CCC1=CCOCC1.N | 314 ± 3 | 65 ± 3 |
| CC=C1CCOCC1.N | 320 ± 3 | 64 ± 3 |
| C=CC(N)(CC)CCO | 347 ± 3 | 66 ± 3 |
| CCC(N)(CC)CC=O | 391 ± 9 | 11 ± 3 |
| CCC1(N)C[CH-][OH+]CC1 | 399 ± 3 | 338 ± 3 |
| CCOCCC(=N)CC | 422 ± 3 | 54 ± 3 |
| CC.N=C1CCOCC1 | 425 ± 3 | 69 ± 3 |

CCNCCN(C)C(C)=O

| product | barrier (kJ/mol) | reaction energy (kJ/mol) |
|---|---|---|
| CCN1CCN(C)C1(C)O | 192 ± 3 | 31 ± 3 |
| C.C=NCCN(C)C(C)=O | 364 ± 9 | 71 ± 3 |
| C.CCN1CCN(C)C1=O | 478 ± 3 | -39 ± 3 |

C=NBC(=C)N

| product | barrier (kJ/mol) | reaction energy (kJ/mol) |
|---|---|---|
| [NH2+]=C1[BH-]=NCC1 | 113 ± 2 | 34 ± 2 |
| C=[N+]1[BH-]=C(N)C1 | 216 ± 2 | 116 ± 2 |
| C=[NH+][BH-]1CC1=N | 228 ± 2 | 156 ± 2 |
| B=NC.C=C=N | 251 ± 2 | 120 ± 2 |
| C=NBC(C)=N | 268 ± 2 | -8 ± 2 |

NN(OS)OC1CC1

| product | barrier (kJ/mol) | reaction energy (kJ/mol) |
|---|---|---|
| N=NOC1CC1.O=[SH2] | 22 ± 2 | -16 ± 2 |
| N=[N+]([O-])OC1CC1.S | 141 ± 9 | -30 ± 2 |